Calculated reaction path (gas phase, electronic energies; ±0.8 kcal/mol)

COc1ccc(C(Cl)CCS)cc1 → COC1=C[C@@H]2SCC[C@@H](Cl)[C@H]2C=C1

26
reactant, positions in Å
C -2.872 -0.033 -1.261
C -2.578 -1.452 -0.769
C -1.821 -1.482 0.554
Cl -1.706 -3.202 1.089
S -1.629 0.727 -2.342
C -0.461 -0.855 0.508
C -0.226 0.341 1.168
C 1.001 1.002 1.065
C 2.012 0.440 0.296
O 3.245 0.981 0.130
C 3.506 2.200 0.798
C 1.791 -0.775 -0.364
C 0.571 -1.410 -0.258
H -3.765 -0.050 -1.884
H -3.082 0.635 -0.426
H -2.017 -2.002 -1.525
H -3.523 -1.975 -0.617
H -2.417 -0.990 1.321
H -0.649 0.845 -1.439
H -1.012 0.784 1.767
H 1.146 1.934 1.589
H 4.532 2.458 0.556
H 2.839 2.990 0.449
H 3.403 2.088 1.878
H 2.594 -1.196 -0.952
H 0.411 -2.349 -0.772

26
transition state, 63.8 kcal/mol above the reactant
C -2.869 -0.545 -1.864
C -2.591 -1.559 -0.746
C -1.982 -0.980 0.521
Cl -1.613 -2.333 1.665
S -1.452 0.445 -2.465
C -0.733 -0.168 0.257
C -0.127 0.551 1.375
C 1.161 0.969 1.334
C 1.987 0.562 0.237
O 3.266 0.932 0.124
C 3.830 1.771 1.128
C 1.526 -0.318 -0.735
C 0.211 -0.747 -0.722
H -3.287 -1.096 -2.704
H -3.634 0.164 -1.541
H -1.941 -2.349 -1.122
H -3.531 -2.044 -0.475
H -2.706 -0.362 1.049
H -1.150 0.684 -0.406
H -0.769 0.847 2.196
H 1.562 1.580 2.126
H 4.852 1.946 0.817
H 3.296 2.719 1.185
H 3.820 1.278 2.099
H 2.231 -0.691 -1.463
H -0.067 -1.603 -1.309

26
product, 21.6 kcal/mol relative to the reactant
C -2.514 -0.671 -1.912
C -2.624 -1.615 -0.726
C -2.044 -0.991 0.541
Cl -1.616 -2.323 1.674
S -0.787 -0.489 -2.448
C -0.839 -0.086 0.268
C -0.063 0.257 1.508
C 1.229 0.596 1.439
C 1.930 0.585 0.152
O 3.195 1.092 0.055
C 3.537 2.135 0.953
C 1.382 0.007 -0.926
C 0.047 -0.671 -0.830
H -3.051 -1.071 -2.771
H -2.940 0.306 -1.679
H -2.082 -2.534 -0.953
H -3.664 -1.890 -0.546
H -2.802 -0.416 1.069
H -1.252 0.856 -0.120
H -0.582 0.263 2.457
H 1.768 0.869 2.333
H 4.417 2.614 0.537
H 2.733 2.868 1.036
H 3.780 1.747 1.943
H 1.940 -0.045 -1.851
H 0.193 -1.740 -0.643

Bond lengths, start to saddle to product (Å; atoms in order): S5–H19 1.34, 2.09, 2.73; S5–C13 3.71, 2.69, 1.83; C6–H19 2.59, 1.16, 1.10


C=CC(=C)CC([O-])c1cccs1 → C=C1[CH-]COC(c2cccs2)C1 (ring closure (ring of 6))

23
reactant, positions in Å
C -0.717 2.501 -1.644
C -0.751 1.983 -0.402
C 0.123 0.816 -0.035
C -0.600 -0.577 0.063
O -1.330 -0.762 1.170
C -1.642 2.597 0.589
C -1.961 2.052 1.769
C 0.495 -1.641 -0.022
C 1.475 -1.958 -0.928
C 2.265 -3.072 -0.524
C 1.861 -3.572 0.685
S 0.525 -2.700 1.327
H -1.353 3.333 -1.921
H -0.067 2.092 -2.406
H 0.917 0.749 -0.784
H 0.587 0.978 0.941
H -1.177 -0.661 -0.892
H -2.064 3.557 0.302
H -2.640 2.572 2.436
H -1.619 1.045 2.010
H 1.624 -1.413 -1.849
H 3.088 -3.475 -1.100
H 2.285 -4.408 1.219

23
transition state, 16.2 kcal/mol above the reactant
C -0.345 2.918 -1.520
C -0.520 2.195 -0.380
C 0.329 0.981 -0.117
C -0.580 -0.290 -0.036
O -1.425 -0.331 1.057
C -1.599 2.318 0.558
C -1.609 1.438 1.639
C 0.297 -1.518 -0.008
C 1.159 -2.043 -0.935
C 1.816 -3.220 -0.478
C 1.434 -3.563 0.790
S 0.276 -2.466 1.424
H -1.002 3.744 -1.766
H 0.445 2.674 -2.219
H 1.065 0.844 -0.913
H 0.872 1.055 0.830
H -1.134 -0.308 -0.993
H -2.532 2.754 0.221
H -2.520 1.352 2.219
H -0.714 1.293 2.229
H 1.315 -1.596 -1.906
H 2.530 -3.783 -1.064
H 1.769 -4.407 1.371

23
product, 11.4 kcal/mol relative to the reactant
C -0.322 3.031 -1.476
C -0.564 2.207 -0.392
C 0.337 1.008 -0.195
C -0.539 -0.251 -0.126
O -1.426 -0.239 0.976
C -1.603 2.206 0.547
C -1.599 1.126 1.546
C 0.287 -1.501 -0.015
C 1.125 -2.078 -0.932
C 1.786 -3.233 -0.430
C 1.433 -3.510 0.862
S 0.297 -2.375 1.463
H -0.947 3.890 -1.685
H 0.502 2.827 -2.148
H 1.051 0.907 -1.014
H 0.906 1.076 0.740
H -1.109 -0.292 -1.063
H -2.493 2.807 0.415
H -2.538 1.074 2.096
H -0.785 1.191 2.285
H 1.264 -1.679 -1.927
H 2.486 -3.828 -1.001
H 1.773 -4.326 1.479

Bond lengths, start to saddle to product (Å; atoms in order): O5–C7 2.95, 1.87, 1.49


COC(=O)CCCCl → C=CCC(=O)OC.Cl (loss of hydrogen chloride)

17
reactant, positions in Å
C -0.378 0.978 -0.120
C -1.683 0.551 0.527
C -2.243 -0.751 -0.008
Cl -2.649 -0.617 -1.750
C 0.770 0.059 0.205
O 0.714 -0.905 0.927
O 1.891 0.450 -0.418
C 3.024 -0.398 -0.193
H -0.473 1.024 -1.205
H -0.095 1.981 0.203
H -1.530 0.421 1.601
H -2.422 1.339 0.391
H -3.165 -1.016 0.497
H -1.529 -1.561 0.088
H 3.241 -0.470 0.868
H 3.845 0.069 -0.724
H 2.830 -1.392 -0.586

17
transition state, 61.5 kcal/mol above the reactant
C -0.280 0.861 -0.224
C -1.569 0.445 0.424
C -2.091 -0.814 0.148
Cl -3.756 0.107 -1.571
C 0.864 -0.039 0.191
O 0.733 -1.129 0.688
O 2.042 0.513 -0.101
C 3.180 -0.309 0.197
H -0.362 0.787 -1.312
H -0.027 1.894 -0.001
H -1.848 0.898 1.366
H -2.515 0.691 -0.367
H -2.903 -1.225 0.728
H -1.702 -1.421 -0.655
H 3.236 -0.495 1.266
H 4.041 0.255 -0.141
H 3.105 -1.257 -0.330

17
product, 17.5 kcal/mol relative to the reactant
C -0.314 0.179 -0.264
C -1.453 -0.414 0.500
C -2.386 -1.195 -0.046
Cl -3.359 2.123 -1.265
C 1.018 -0.109 0.384
O 1.182 -0.708 1.414
O 2.020 0.408 -0.345
C 3.325 0.184 0.199
H -0.288 -0.188 -1.290
H -0.412 1.265 -0.329
H -1.502 -0.176 1.554
H -3.076 1.044 -0.629
H -3.198 -1.592 0.546
H -2.351 -1.468 -1.093
H 3.396 0.608 1.198
H 4.010 0.679 -0.479
H 3.535 -0.881 0.249

Changing bonds at start, saddle and product (Å; atoms numbered as listed): C2–H12 1.09, 1.26, 2.46; C3–Cl4 1.79, 2.56, 3.67; Cl4–H12 2.91, 1.83, 1.28